[1,2] hydrogen shift: 10 computed examples (gas phase, electronic energies; closed-shell steps only; from a machine-learned potential)

reaction energy in kJ/mol
- C/[O+]=C/CO → COCC=[OH+]: -8 ± 1
- OCCC1CSC=N1 → OCCC1CS[C]N1: 111 ± 2
- CO[C@]1(C)C[C@H](C)CO[C@@H]1N → CO[C@]1(C)C[C@H](C)[CH-][OH+][C@@H]1N: 347 ± 3
- C/N=C/NC(C)(C)NO → C/N=C/NC(C)(C)[NH2+][O-]: 72 ± 3
- C[C@]12CNC[C@H](C=N1)O2 → CC12CNCC(=C[N-]1)[OH+]2: 304 ± 3
- C/[O+]=C\O → C[OH+][C]O: 240 ± 1
- C/[O+]=C/CO → CO/C=C/[OH2+]: 77 ± 1
- Cl[SiH2]C1CO1 → Cl[SiH2]C1[CH-][OH+]1: 287 ± 1
- C/C(S)=C(/N)C(C)CO → C[C@@H](CO)C(=[NH2+])[C@H](C)[S-]: 71 ± 3
- CC1=NC(N=N)CC1 → CC1=N[C-]([NH+]=N)CC1: 36 ± 2